Computed reactions, easiest found (electronic energies, gas phase; products apart; closed-shell steps only)

Reactions of CCC#CCC
  CC=C=C=CC.[H][H]   Ea = 85.3 ± 0.2 kcal/mol   ΔE = 43.3 ± 0.3 kcal/mol
  CCC=C1CC1   Ea = 86.8 ± 2.0 kcal/mol   ΔE = 8.3 ± 0.2 kcal/mol
  C#CCC.C=C   Ea = 114.0 ± 0.3 kcal/mol   ΔE = 29.4 ± 0.2 kcal/mol

* * *

Reactions of C#CCC#CC(=O)OC
  C#CCC=C=C=O.C=O   Ea = 57.0 ± 0.4 kcal/mol   ΔE = 30.5 ± 0.4 kcal/mol
  C#CC=C=C=C(O)OC   Ea = 58.6 ± 0.4 kcal/mol   ΔE = 23.7 ± 0.4 kcal/mol
  COC(=O)C#CC1C=C1   Ea = 69.1 ± 0.4 kcal/mol   ΔE = 16.0 ± 0.4 kcal/mol

* * *

Reactions of C=CC(C)(N)/N=C(/F)CF
  C=CC(C)=N.N=C(F)CF   Ea = 45.0 ± 0.7 kcal/mol   ΔE = 6.1 ± 0.7 kcal/mol
  C=C/C(C)=N\C(F)=C\F.N   Ea = 51.2 ± 0.7 kcal/mol   ΔE = 15.6 ± 0.7 kcal/mol
  C=C.CC(=N)/N=C(/F)CF   Ea = 95.8 ± 0.7 kcal/mol   ΔE = 13.2 ± 0.7 kcal/mol

* * *

Reactions of CC#CBr
  BrC1=CC1   Ea = 75.2 ± 0.3 kcal/mol   ΔE = 17.8 ± 0.3 kcal/mol

* * *

Reactions of FC(F)(F)c1ccc(CC#C[SiH3])cc1
  FC(F)(F)C1=CCC2(C=C1)CC2=C=[SiH2]   Ea = 77.4 ± 1.0 kcal/mol   ΔE = 68.0 ± 1.0 kcal/mol

* * *

Reactions of C[C@]1(F)O[C@]1(C)F
  CC(=O)C(C)(F)F   Ea = 49.1 ± 0.5 kcal/mol   ΔE = -17.4 ± 0.5 kcal/mol
  C=C(F)C(C)(O)F   Ea = 59.9 ± 0.5 kcal/mol   ΔE = -4.1 ± 0.5 kcal/mol
  CC(C)(F)C(=O)F   Ea = 61.9 ± 0.5 kcal/mol   ΔE = -23.6 ± 0.5 kcal/mol
  C=C1OC1(C)F.F   Ea = 66.6 ± 0.5 kcal/mol   ΔE = 29.9 ± 0.5 kcal/mol

* * *

Reactions of O[C@](F)(Cl)C1=C2CN[C@H]2O1
  O=C(C1=CNC1)C(O)(F)Cl   Ea = 3.7 ± 0.7 kcal/mol   ΔE = -55.4 ± 0.7 kcal/mol
  Cl.O=C(F)C1=C2CNC2O1   Ea = 20.3 ± 0.7 kcal/mol   ΔE = -2.3 ± 0.7 kcal/mol
  F.O=C(Cl)C1=C2CNC2O1   Ea = 41.8 ± 0.7 kcal/mol   ΔE = -0.8 ± 0.7 kcal/mol

* * *

Reactions of C=C(C=O)CC(C)(C)BS
  C=C1C=[O+][BH-](S)C(C)(C)C1   Ea = 9.3 ± 0.7 kcal/mol   ΔE = -5.4 ± 0.7 kcal/mol
  CC1(C)CC(C)(C=O)B1S   Ea = 28.9 ± 0.7 kcal/mol   ΔE = -3.8 ± 0.7 kcal/mol
  C=C(C)BS.C=C(C)C=O   Ea = 48.7 ± 0.7 kcal/mol   ΔE = 16.8 ± 0.7 kcal/mol
  CC1(C)C/C(=C/O)CB1S   Ea = 61.5 ± 0.7 kcal/mol   ΔE = -15.5 ± 0.7 kcal/mol
  C=C(C)C=O.CC(C)=BS   Ea = 65.4 ± 0.7 kcal/mol   ΔE = 39.4 ± 0.7 kcal/mol

* * *

Reactions of CC([SiH3])(CN)CO
  C=C(C)CN.O[SiH3]   Ea = 40.2 ± 0.5 kcal/mol   ΔE = -10.5 ± 0.5 kcal/mol
  C=O.CC([SiH3])CN   Ea = 90.7 ± 0.5 kcal/mol   ΔE = 21.2 ± 0.5 kcal/mol
  C=N.CC([SiH3])CO   Ea = 105.0 ± 0.5 kcal/mol   ΔE = 24.6 ± 0.5 kcal/mol
  CC(N)(CO)C[SiH3]   Ea = 105.4 ± 0.5 kcal/mol   ΔE = -4.6 ± 0.5 kcal/mol

* * *

Reactions of C=CC#CCCC(=O)O
  C=C/C=C1\CCC(=O)O1   Ea = 62.2 ± 0.4 kcal/mol   ΔE = -21.7 ± 0.4 kcal/mol
  CC=C=C1CC1C(=O)O   Ea = 72.3 ± 0.4 kcal/mol   ΔE = 16.4 ± 0.4 kcal/mol
  CC=C=C=CCC(=O)O   Ea = 73.4 ± 0.4 kcal/mol   ΔE = 9.0 ± 0.4 kcal/mol
  C=CC1=CCCC(=O)O1   Ea = 82.1 ± 0.4 kcal/mol   ΔE = -21.3 ± 0.4 kcal/mol
  C=CC#CC1CC1(O)O   Ea = 86.5 ± 0.5 kcal/mol   ΔE = 36.5 ± 0.4 kcal/mol
  C=CC1=C=CCC1(O)O   Ea = 88.3 ± 0.4 kcal/mol   ΔE = 54.6 ± 2.0 kcal/mol
  C=CC#CCC=C(O)O   Ea = 89.6 ± 0.4 kcal/mol   ΔE = 24.7 ± 0.4 kcal/mol
  C=CC1=C(O)CCC1=O   Ea = 93.5 ± 0.4 kcal/mol   ΔE = -23.4 ± 0.4 kcal/mol
  OC12CC=C=C(CC1)O2   Ea = 97.8 ± 2.1 kcal/mol   ΔE = 45.7 ± 0.4 kcal/mol

* * *

Reactions of C#CCCC(C)=O
  C=C=COC(=C)C   Ea = 53.8 ± 0.3 kcal/mol   ΔE = 22.6 ± 0.3 kcal/mol
  C#CC/C=C(\C)O   Ea = 68.9 ± 0.3 kcal/mol   ΔE = 12.6 ± 0.3 kcal/mol
  C#CCCC(=C)O   Ea = 69.2 ± 0.3 kcal/mol   ΔE = 11.6 ± 0.3 kcal/mol
  C=C1CCC(=C)O1   Ea = 69.3 ± 2.0 kcal/mol   ΔE = -14.0 ± 0.3 kcal/mol
  C#CC/C=C(/C)O   Ea = 72.1 ± 0.3 kcal/mol   ΔE = 10.1 ± 0.3 kcal/mol
  CC1CC=C=CO1   Ea = 76.0 ± 0.3 kcal/mol   ΔE = 29.0 ± 0.3 kcal/mol
  CC(=O)C=C1CC1   Ea = 76.8 ± 0.3 kcal/mol   ΔE = 2.2 ± 0.3 kcal/mol
  C#C[C@H]1C[C@@]1(C)O   Ea = 78.4 ± 2.0 kcal/mol   ΔE = 20.4 ± 0.3 kcal/mol
  CC12CCC1=CO2   Ea = 80.9 ± 0.3 kcal/mol   ΔE = 41.3 ± 0.3 kcal/mol
  CC1(O)C#CCC1   Ea = 80.9 ± 0.3 kcal/mol   ΔE = 58.6 ± 0.3 kcal/mol
  CC1(O)C=C=CC1   Ea = 81.5 ± 0.3 kcal/mol   ΔE = 44.0 ± 2.0 kcal/mol
  CC1=CCC=CO1   Ea = 86.9 ± 0.3 kcal/mol   ΔE = -17.5 ± 0.3 kcal/mol
  CC1=CC(=O)CC1   Ea = 92.6 ± 0.3 kcal/mol   ΔE = -37.1 ± 0.3 kcal/mol

* * *

Reactions of CCC(CC=S)C1CC1
  C=C(CC)C1CC1.C=S   Ea = 56.4 ± 0.6 kcal/mol   ΔE = 27.4 ± 0.6 kcal/mol
  CCC(/C=C/S)C1CC1   Ea = 59.8 ± 0.7 kcal/mol   ΔE = 1.0 ± 0.6 kcal/mol
  CC[C@H]1C[C@@H](S)[C@@H]2C[C@H]12   Ea = 64.6 ± 0.6 kcal/mol   ΔE = -13.9 ± 0.6 kcal/mol
  C=CCC(CC)CC=S   Ea = 71.5 ± 2.1 kcal/mol   ΔE = -5.1 ± 0.6 kcal/mol
  C/C=C/C(CC)CC=S   Ea = 72.4 ± 2.1 kcal/mol   ΔE = -6.5 ± 0.6 kcal/mol
  C=C(C)C(CC)CC=S   Ea = 75.4 ± 2.1 kcal/mol   ΔE = -7.5 ± 0.6 kcal/mol